Loss of methane: 19 computed examples (gas phase, electronic energies; products apart; closed-shell steps only)

reaction energy, barrier in kcal/mol
CC(=O)NCC(C(=O)O)N(C)C>>C.CN(C)C(CN=C=O)C(=O)O  16.6 ± 0.8  88.2 ± 0.8
C/C=C1\[C@H](C)N[C@@]1(C)F>>C.C=CC1=CNC1(C)F  24.9 ± 0.6  85.4 ± 0.6
C[Si](C)(C)CCC(=O)O>>C.C[Si]1(C)CCC(=O)O1  -15.4 ± 0.6  53.6 ± 0.6
C/C(=C(\F)CO)C(C)(C)C>>C.CC(C)=C(C)/C(F)=C/O  11.3 ± 0.7  79.2 ± 0.7
CC[Si](C)(C)NC>>C.CC/[Si](C)=N\C  48.6 ± 0.5  82.9 ± 0.5
CC[Si](C)(C)NC>>C.C=[Si](CC)NC  49.3 ± 0.5  89.5 ± 0.5
CCOCCN(C)C(C)N>>C.CCOCCN(C)C=N  2.8 ± 0.7  83.1 ± 0.7
C=C1CC(C)(NC)CC1=S>>C.C=C1C/C(=N\C)CC1=S  14.7 ± 0.7  84.9 ± 2.1
CCCC(NC)(OC)C(C)=N>>C.C=CC(NC)(OC)C(C)=N  22.4 ± 0.8  101.8 ± 2.1
CC/C(C(C)=O)=C(/C)SC>>C.C/C=C(/C(C)=O)C(C)=S  13.8 ± 0.7  72.1 ± 0.7
CC1CC(Cl)=CC(C)(C)N1>>C.CC1=CC(Cl)=CC(C)N1  13.4 ± 0.7  74.5 ± 0.7
CCNCCC(C)O>>C.C=NCCC(C)O  16.0 ± 0.6  88.3 ± 2.1
CC1CC(Cl)=CC(C)(C)N1>>C.CC1=NC(C)CC(Cl)=C1  10.9 ± 0.7  101.5 ± 0.7
CC1CCO/C1=C(/O)F>>C.O=C(F)C1=CCCO1  -5.8 ± 0.6  63.8 ± 0.7
CC(=O)NC(CCF)C(=O)O>>C.O=C=NC(CCF)C(=O)O  19.3 ± 0.8  91.0 ± 0.8
CCNCCC(C)O>>C.CCNCCC=O  14.3 ± 0.6  92.8 ± 0.6
CO[SiH2]C(C)C(O)=C=N>>C.CO[SiH2]/C=C(\O)C#N  -16.4 ± 0.6  76.9 ± 2.1
CC(=O)NCC(C(=O)O)c1ccc(F)cc1>>C.O=C=NCC(C(=O)O)c1ccc(F)cc1  18.4 ± 1.1  89.5 ± 1.1
CC[Si](C)(C)NC>>C.CC[Si]1(C)CN1  42.1 ± 0.5  96.7 ± 0.6